[1,5] hydrogen shift, calculated barrier and reaction energy (electronic energies, gas phase; closed-shell steps only; machine-learned potential)

(barrier, reaction energy; kJ/mol)
NC1CCC(=O)C=N1 | NC1=NC=C(O)CC1 | 319 ± 9 | -13 ± 2
CC1=CC(O)C(C)=N1 | CC1=NC(C)C(O)=C1 | 110 ± 2 | -27 ± 2
CS(=O)C1=CCCC1[SiH3] | C[S+](O)C1=CCCC1[SiH2-] | 307 ± 3 | 224 ± 3
C#C/C=C(/SC)C(C)O | C=C=C/C(SC)=C(\C)O | 222 ± 3 | -30 ± 3
C=C([O-])/[S+]=C(/C=O)N=S | CC(=O)SC(=C=O)N=S | 35 ± 9 | -126 ± 9
CS(=O)(=O)C1=CCCC1 | CS(=O)(O)=C1C=CCC1 | 304 ± 3 | 194 ± 3